Computed reactions, easiest found (gas phase, electronic energies; products apart; closed-shell steps only; machine-learned potential)

Start: COc1ccc(-c2ccc(C(N)=O)s2)cc1

| product | barrier (kJ/mol) | reaction energy (kJ/mol) | kind |
|---|---|---|---|
| COc1ccc(-c2ccc(C(=N)O)s2)cc1 | 189 ± 5 | +47 ± 5 | [1,3] hydrogen shift |
| COc1ccc(-c2cccs2)cc1.N=C=O | 302 ± 5 | +77 ± 5 | loss of isocyanic acid |

Start: CC(=O)Nc1cccs1

| product | barrier (kJ/mol) | reaction energy (kJ/mol) | kind |
|---|---|---|---|
| C/C(O)=N\c1cccs1 | 181 ± 3 | +42 ± 3 | [1,3] hydrogen shift |
| C=C(O)Nc1cccs1 | 287 ± 3 | +105 ± 3 | [1,3] hydrogen shift |
| C/C(O)=N/c1cccs1 | 319 ± 3 | +42 ± 3 |  |
| CC(=O)/N=C1/CC=CS1 | 320 ± 3 | +60 ± 3 | [1,3] hydrogen shift |
| C=C=O.Nc1cccs1 | 331 ± 3 | +168 ± 3 | loss of ketene |
| C/C([O-])=N/c1ccc[sH+]1 | 350 ± 3 | +257 ± 3 | [1,3] hydrogen shift |
| C=C=O.N=C1CC=CS1 | 351 ± 3 | +205 ± 3 | loss of ketene |
| C.O=C=Nc1cccs1 | 354 ± 3 | +69 ± 3 | loss of methane |
| CC(=O)/N=C1/C=CCS1 | 456 ± 3 | +42 ± 3 | [1,5] hydrogen shift |

Start: CC(C)c1ccc(C2CC2)s1

| product | barrier (kJ/mol) | reaction energy (kJ/mol) | kind |
|---|---|---|---|
| C=CCc1ccc(C(C)C)s1 | 258 ± 9 | -22 ± 3 |  |
| C=C(C)c1ccc(C(C)C)s1 | 298 ± 9 | -46 ± 3 |  |
| CC(C)C12C=CC(=CCC1)S2 | 376 ± 3 | +171 ± 3 | [1,5] shift of a group |
| CC(C)=C=C/C=C(\S)C1CC1 | 387 ± 3 | +187 ± 3 |  |
| CC(C)=C/C=C\C(=S)C1CC1 | 403 ± 3 | +117 ± 3 |  |
| C=C/C=C1\CC=C(C(C)C)S1 | 411 ± 9 | +29 ± 3 |  |
| CC(C)C(=S)C=C=CC1CC1 | 413 ± 3 | +182 ± 3 |  |